Computed reactions, easiest found (gas phase, electronic energies; relative to separate molecules; from a machine-learned potential, ±3 kJ/mol)

NOC(O)(O)F.O=C=C=C=O
  O=C=CC(=O)NOC(O)(O)F   energy change -94 kJ/mol   activation energy 165 kJ/mol  (addition)
  NOC(O)(F)OC(=O)C=C=O   energy change -80 kJ/mol   activation energy 177 kJ/mol  (addition)
  NOC(O)(F)OC(O)=C=C=O   energy change 55 kJ/mol   activation energy 218 kJ/mol  (addition)
CC1(O)C=C(SC=O)C1
  C=C(/C=C(\C)O)SC=O   energy change -37 kJ/mol   activation energy 120 kJ/mol  (ring opening)
  C=C(/C=C(/C)O)SC=O   energy change -48 kJ/mol   activation energy 159 kJ/mol  (ring opening)
  C=C(CC(C)=O)SC=O   energy change -73 kJ/mol   activation energy 290 kJ/mol
  CC(=O)/C=C(\C)SC=O   energy change -79 kJ/mol   activation energy 313 kJ/mol